Calculated reactions (gas phase, electronic energies; relative to separate molecules; ±0.04 eV)

Start: C#COC(C)P.C=C(CF)SN

| product | barrier (eV) |
|---|---|
| CC(P)O/C=C/C/C(=C/F)SN | 1.54 |

Start: C=C1C=CC1F.C=CCC1=CNO1

| product | barrier (eV) |
|---|---|
| C=CC[C@@]1([C@@H]2CC(=C)[C@H]2F)C=NO1 | 1.08 |
| F[C@@H]1C2=C[C@@H]1C[C@H](CC1=CNO1)C2 | 1.36 |